Computed reactions and their energies (gas phase, electronic energies; reactants and products apart; closed-shell steps only; machine-learned potential)

Reactions of C#N.COCOCO

| product | reaction energy (kcal/mol) | kind |
|---|---|---|
| COCOCOC=N | -9 ± 1 | addition |

---

Reactions of COC(C=O)/C=C/c1ccc(C(F)(F)F)cc1

| product | reaction energy (kcal/mol) | kind |
|---|---|---|
| C=O.O=C/C=C\Cc1ccc(C(F)(F)F)cc1 | 10 ± 1 | loss of formaldehyde |

---

Reactions of C=CC(C=O)CN

| product | reaction energy (kcal/mol) | kind |
|---|---|---|
| C/C=C/C=O.C=N | 17 ± 1 |  |
| NC/C=C/CC=O | 0 ± 1 | [1,3] shift of a group |
| C=C/C(=C/O)CN | 2 ± 1 | [1,3] hydrogen shift |
| C#C.NC/C=C/O | 47 ± 1 | loss of acetylene |

---

Reactions of CC(=N)CCO.C[C@H]1C[C@]12NO2

| product | reaction energy (kcal/mol) | kind |
|---|---|---|
| C[C@H]1C[C@@]12ON2[C@@](C)(N)CCO | -16 ± 1 | addition |

---

Reactions of C=C(C)/C(S)=N/S

| product | reaction energy (kcal/mol) | kind |
|---|---|---|
| C=C(C)C#[N+][S-].S | 24 ± 1 | loss of hydrogen sulfide |
| CC(C)=C(S)N=S | 12 ± 2 |  |
| CC(C)=C([S-])N=[SH+] | 26 ± 2 | [1,4] hydrogen shift |

---

Reactions of C=CCOCOC.[SiH4]

| product | reaction energy (kcal/mol) | kind |
|---|---|---|
| C=CCOC.CO[SiH3] | -29 ± 1 |  |